Calculated relative energies of isomers, kcal/mol (electronic energies, gas phase; best shapes found; from a machine-learned potential, ±0.6 kcal/mol)

CNC(C)(N)O  0.0
CC(C)(O)NN  20.5
CC(C)(N)NO  32.0

CC1CCCSC1  0.0
CCC1CCCS1  1.8
CC/C=C/CCS  20.5
C/C=C\CCCS  20.9
C=CCC(S)CC  21.0
CC/C=C\CCS  22.1

C[SiH2]C(N=N)C(C)C  0.0
C[SiH2]CC(C)CN=N  0.4
C[SiH2][C@@H]1[C@H](C)CN1N  14.0
C[SiH-]C1C(C)C[NH+]1N  61.5

C/C(Cl)=C/C(CS)=N/O  0.0
C/C(Cl)=C\C(CS)=N\O  0.2
C/C(Cl)=C\C1(NO)CS1  14.6
CC(Cl)=C=C(CS)NO  27.1

NCC(=O)/C(S)=C(\O)Br  0.0
O[C@@H]1CN[C@@](O)(Br)C1=S  0.9
NCC(O)C(=S)C(=O)Br  3.4
O=C(Br)[C@@]1(S)NC[C@@H]1O  8.9
O=C(Br)[C@@]1([S-])[NH2+]C[C@@H]1O  15.9
NC[C@@H]1O[C@](O)(Br)C1=S  21.0

C[Se]C1CCOC1  0.0
C=CC(CO)[Se]C  6.4
C[Se]C/C=C/CO  6.4
C[Se][C@@H]1CO[C@H]1C  14.7